Calculated barriers for different R in [R]CF with silane (gas phase, no zero-point energy; reactants and products apart; closed-shell steps only; lowest routes found; ±0.5 kcal/mol)

R = isopropyl: CC(C)CF.[SiH4] → CC(C)C(F)[SiH3].[H][H]

barrier relative to R = H, reaction energy (kcal/mol)
R = bromo, -5, 9
R = 2-thienyl, -3, 9
R = trimethylsilyl, -3, 7
R = 2-furyl, -2, 9
R = methylthio, -2, 9
R = dimethylphosphino, 0, 8
R = difluoromethyl, 0, 10
R = dihydroxyboryl, 0, 8
R = H, 0, 10
R = aminomethyl, 1, 10
R = isopropyl, 2, 11
R = dimethylamino, 8, 12
(R = H: 83 kcal/mol)